Lowest calculated barriers found (electronic energies, gas phase; relative to separate molecules; products apart, ions in contact; closed-shell steps only)

reactant: C=C(OC)C(C)C(C)(C)OC
product: C/C=C(\C)OC.C=C(C)OC
reaction energy: 18.8 ± 0.4 kcal/mol
barrier: 62.8 ± 0.5 kcal/mol

reactant: C=C(OC)C(C)C(C)(C)OC
product: C=C(OC)C(C)=C(C)C.CO
reaction energy: 16.2 ± 0.5 kcal/mol
barrier: 68.8 ± 0.4 kcal/mol

reactant: C=C(OC)C(C)C(C)(C)OC
product: C=CC(C)C(C)(C)OC.C=O
reaction energy: 16.7 ± 0.4 kcal/mol
barrier: 108.5 ± 0.4 kcal/mol

* * *

reactant: CC1CC(=O)SP(O)C1
product: CC1CC(=S)OP(O)C1
reaction energy: 4.7 ± 0.6 kcal/mol
barrier: 46.5 ± 0.7 kcal/mol

reactant: CC1CC(=O)SP(O)C1
product: CC(CP=O)CC(=O)S
reaction energy: 25.9 ± 0.6 kcal/mol
barrier: 49.0 ± 0.6 kcal/mol

reactant: CC1CC(=O)SP(O)C1
product: CC(C=C=O)CP(O)S
reaction energy: 27.4 ± 0.6 kcal/mol
barrier: 58.8 ± 0.6 kcal/mol

* * *

reactant: CC1=CB1.N=CC=C=O
product: CC1=CC(=O)C(C=N)B1
reaction energy: -49.5 ± 0.6 kcal/mol
barrier: 12.3 ± 0.6 kcal/mol

reactant: CC1=CB1.N=CC=C=O
product: C=C1B[C@@H]1[C@H](C=N)C=O
reaction energy: 8.8 ± 0.6 kcal/mol
barrier: 53.8 ± 0.6 kcal/mol

reactant: CC1=CB1.N=CC=C=O
product: CC1(OC#CC=N)BC1
reaction energy: 39.1 ± 0.6 kcal/mol
barrier: 55.7 ± 0.7 kcal/mol

* * *

reactant: C=C(O)C(C)(C#N)N(C)C
product: CC(=O)C(C)(C#N)N(C)C
reaction energy: -7.2 ± 0.7 kcal/mol
barrier: 63.2 ± 0.7 kcal/mol

reactant: C=C(O)C(C)(C#N)N(C)C
product: C=C(O)C(C)=C=N.C=NC
reaction energy: 40.2 ± 0.7 kcal/mol
barrier: 67.1 ± 0.7 kcal/mol

reactant: C=C(O)C(C)(C#N)N(C)C
product: C=C=O.CC(C#N)N(C)C
reaction energy: 17.7 ± 0.7 kcal/mol
barrier: 84.6 ± 0.7 kcal/mol

reactant: C=C(O)C(C)(C#N)N(C)C
product: C#CC(C)(C#N)N(C)C.O
reaction energy: 36.4 ± 0.7 kcal/mol
barrier: 87.9 ± 0.7 kcal/mol

* * *

reactant: CN1OC1(F)S.S=NC1C=N1
product: CN1OC1(F)[S-].S=[NH+]C1C=N1
reaction energy: 3.4 ± 2.1 kcal/mol
barrier: 8.3 ± 2.1 kcal/mol

* * *

reactant: CC=C=C(C)/C(C)=C/CC
product: CC#C/C(C)=C(\C)CCC
reaction energy: -1.3 ± 0.4 kcal/mol
barrier: 78.8 ± 0.5 kcal/mol

* * *

reactant: C[C@@]1(C(=O)F)CCN[C@H]1N
product: CC(C=N)(CCN)C(=O)F
reaction energy: 10.6 ± 0.7 kcal/mol
barrier: 50.0 ± 0.7 kcal/mol

* * *

reactant: CC(=N)C#COCO
product: C=O.CC(=N)C=C=O
reaction energy: -16.9 ± 0.6 kcal/mol
barrier: 22.7 ± 0.6 kcal/mol

reactant: CC(=N)C#COCO
product: CC(=N)C(=C=O)CO
reaction energy: -36.4 ± 0.6 kcal/mol
barrier: 42.7 ± 0.6 kcal/mol

reactant: CC(=N)C#COCO
product: C=C(N)C#COCO
reaction energy: 4.3 ± 0.6 kcal/mol
barrier: 67.1 ± 0.6 kcal/mol

* * *

reactant: CC=C=CC(C)CO
product: C/C=C/C=C/C.C=O
reaction energy: 4.5 ± 0.3 kcal/mol
barrier: 43.0 ± 0.3 kcal/mol

reactant: CC=C=CC(C)CO
product: C/C=C/[C@@H]1C[C@@H]1CO
reaction energy: -3.0 ± 0.3 kcal/mol
barrier: 60.2 ± 2.0 kcal/mol

reactant: CC=C=CC(C)CO
product: CCC1=CC(C)CO1
reaction energy: -25.7 ± 0.3 kcal/mol
barrier: 61.6 ± 0.3 kcal/mol

reactant: CC=C=CC(C)CO
product: C/C=C1/CC(C)CO1
reaction energy: -25.7 ± 0.3 kcal/mol
barrier: 65.1 ± 0.3 kcal/mol

reactant: CC=C=CC(C)CO
product: C/C=C/[C@@H]1OC[C@H]1C
reaction energy: -2.8 ± 0.3 kcal/mol
barrier: 70.9 ± 0.3 kcal/mol

reactant: CC=C=CC(C)CO
product: C=O.CC=C=CCC
reaction energy: 20.5 ± 0.3 kcal/mol
barrier: 92.6 ± 0.3 kcal/mol

* * *

reactant: CC(C#N)ON.CC/C(N)=N/F
product: CC/C(N)=N/C1=NNOC1C.F
reaction energy: -42.8 ± 0.8 kcal/mol
barrier: 59.4 ± 2.2 kcal/mol

reactant: CC(C#N)ON.CC/C(N)=N/F
product: CC/C(=N/F)NC(=N)C(C)ON
reaction energy: -2.5 ± 0.8 kcal/mol
barrier: 63.2 ± 0.8 kcal/mol

* * *

reactant: C/C=C/C(=C\Br)N(C)N
product: C[C@@H]1C=C(N(C)N)[C@@H]1Br
reaction energy: 2.0 ± 0.6 kcal/mol
barrier: 44.2 ± 0.6 kcal/mol

reactant: C/C=C/C(=C\Br)N(C)N
product: C=CC=C=CBr.CNN
reaction energy: 37.2 ± 0.6 kcal/mol
barrier: 86.9 ± 0.7 kcal/mol

* * *

reactant: C/C=C/C(C)C(C)=N
product: C/C=C\CC.CC#N
reaction energy: 7.2 ± 0.6 kcal/mol
barrier: 45.9 ± 0.6 kcal/mol

reactant: C/C=C/C(C)C(C)=N
product: C/C=C/CC.C=C=N
reaction energy: 33.9 ± 0.6 kcal/mol
barrier: 74.5 ± 0.6 kcal/mol

reactant: C/C=C/C(C)C(C)=N
product: CC1=N[C@@H](C)C[C@@H]1C
reaction energy: -16.8 ± 0.6 kcal/mol
barrier: 86.9 ± 0.6 kcal/mol

reactant: C/C=C/C(C)C(C)=N
product: CC[C@@H]1N=C(C)[C@@H]1C
reaction energy: 6.6 ± 0.6 kcal/mol
barrier: 89.0 ± 0.6 kcal/mol

reactant: C/C=C/C(C)C(C)=N
product: C/C=C/CC.CC#N
reaction energy: 6.0 ± 0.6 kcal/mol
barrier: 94.8 ± 0.6 kcal/mol

reactant: C/C=C/C(C)C(C)=N
product: C.C/C=C/C(C)C#N
reaction energy: 3.8 ± 0.6 kcal/mol
barrier: 98.6 ± 0.6 kcal/mol